Calculated reactions (gas phase, no zero-point energy; relative to separate molecules; ±0.7 kcal/mol)

reaction, barrier (kcal/mol)
C=C=C(C=C=N)N(C)O >> C=C/C(C=C=N)=[N+](/C)[O-]  20.0
C=C=C(C=C=N)N(C)O >> CC1=C(N(C)O)C1C#N  36.0
C=C=C(C=C=N)N(C)O >> C=C=C(C=C=N)N=C.O  55.8
C#CC(C)C=N.O=C[SiH]1CN1 >> C=C([C@H](C)C=N)[Si@@H]1CN1.[C-]#[O+]  23.6
C#CC(C)C=N.O=C[SiH]1CN1 >> C#C[C@H](C)/C=N/[C@@H](O)[Si@@H]1CN1  28.6
C#CC(C)C=N.O=C[SiH]1CN1 >> CC(=C=COC[SiH]1CN1)C=N  38.5